Calculated reaction energies (gas phase, electronic energies; relative to separate molecules; products apart, ions in contact; closed-shell steps only; machine-learned potential)

product, reaction energy (kJ/mol)

# CCC(=N)SN(C)S
CCC(=N)S/[SH]=N\C	77 ± 2  ([1,2] shift of a group)
# O=P(O)(O)CCCl
O=P([O-])([OH2+])CCCl	131 ± 2  ([1,3] hydrogen shift)
OP(O)(O)=CCCl	159 ± 2  ([1,3] hydrogen shift)
C=CP(=O)(O)O.Cl	85 ± 2  (loss of hydrogen chloride)
CC(Cl)P(=O)(O)O	8 ± 2
# CC(C)(C)C(C)(Br)N=O
C/C(Br)=N/O.C=C(C)C	24 ± 3
CC(C)(Br)C(C)(C)N=O	-10 ± 3
CC(C)(C)C(Br)CN=O	11 ± 3
# C=NC1(O)CNC=N1
C=NC(=O)CNC=N	-6 ± 2
C=N.O=C1CNC=N1	27 ± 2
C=N.OC1=NC=NC1	50 ± 2
C#N.OC1=NCNC1	28 ± 2  (loss of hydrogen cyanide)
C=NC1=NC=NC1.O	44 ± 2  (loss of water)
# CN[C@@H](CN)[C@H](C)PC
C/N=C\CN.CCPC	79 ± 3
C=N.CNCC(C)PC	90 ± 3
# CC(N)([O-])CBr
CC(=O)CN.[Br-]	-178 ± 2  (loss of bromide)
CC(N)=O.[CH2-]Br	24 ± 2  (dissociation)
CC1(N)CO1.[Br-]	-86 ± 2  (loss of bromide)
CC(N)(O)[CH-]Br	91 ± 2  ([1,3] hydrogen shift)
C.N=C([O-])CBr	-51 ± 2  (loss of methane)
NC1(O)CC1.[Br-]	-121 ± 2  (loss of bromide)
[CH2-]C(N)(O)CBr	139 ± 2  ([1,3] hydrogen shift)
# CC1(N)CC=C1SO
C=C/C(SO)=C(\C)N	-61 ± 2  (ring opening)
CC(=N)CC=C=S.O	-28 ± 2  (loss of water)
CC1(N)CC=C(O)S1	-149 ± 2
CC1(N)C=CC1=S.O	-12 ± 2  (loss of water)
C=C1CC=C1SO.N	79 ± 2  (loss of ammonia)
# BN(N)/C=N/C.CC(N)NF
BN(N)[C@@H](NC)N[C@H](C)NF	-39 ± 3  (addition)
# NCCS(=O)(=O)Cl
Cl.O=S1(=O)CCN1	71 ± 2  (loss of hydrogen chloride)
C=CN.Cl.O=S=O	65 ± 2
C=S(=O)([O-])Cl.C=[NH2+]	223 ± 2  (dissociation)
C=CN.O=S(O)Cl	77 ± 2
O=S1(O)(Cl)CCN1	192 ± 2
CC=[NH2+].O=S([O-])Cl	-17 ± 2
NCC=S(=O)(O)Cl	187 ± 2  ([1,3] hydrogen shift)
NCS(=O)(=O)CCl	27 ± 2
# CC(=S)P(F)F
CC1(F)SP1F	43 ± 2
C=CSP(F)F	-29 ± 2
C=C1SP1F.F	120 ± 2  (loss of hydrogen fluoride)
# CCC(=O)/C(=C/N)CN
C=C(C=N)C(=O)CC.N	85 ± 3  (loss of ammonia)
CCC1(O)NC/C1=C\N	102 ± 3
CC/C(O)=C(/C=N)CN	26 ± 3  ([1,5] hydrogen shift)
CC/C(O)=C1/CNC1N	118 ± 3
# Cc1ncc(CO)o1.O/C=C(/F)S
CC1=NC[C@@](CO)([C@H](O)C(F)=S)O1	-88 ± 4  (addition)